Calculated barriers (gas phase, electronic energies; relative to separate molecules; closed-shell steps only)

{
  "reactant": "C[C@@H]1C[C@@]2(F)N=CC[C@@H]12",
  "reactions_kcal_mol": [
    {
      "product": "CC1CC=CN=C(F)C1",
      "barrier": 65,
      "error": 1
    },
    {
      "product": "C[C@@H]1C=C2N=CC[C@H]21.F",
      "barrier": 74,
      "error": 1,
      "type": "loss of hydrogen fluoride"
    }
  ]
}

---

{
  "reactant": "O[C@@]12SN[C@@H](C=C1F)C[C@H]2Br",
  "reactions_kcal_mol": [
    {
      "product": "N=S.OC1=C(F)C=CCC1Br",
      "barrier": 36,
      "error": 1,
      "type": "retro-[4+2] cycloaddition"
    },
    {
      "product": "O=C1C(F)=C[C@H](NS)C[C@H]1Br",
      "barrier": 61,
      "error": 1
    },
    {
      "product": "C=CBr.OC1=C(F)C=CNS1",
      "barrier": 64,
      "error": 1,
      "type": "retro-[4+2] cycloaddition"
    }
  ]
}

---

{
  "reactant": "O=C1S[C@@]2(F)C[C@@H]12",
  "reactions_kcal_mol": [
    {
      "product": "O=C=CCC(F)=S",
      "barrier": 22,
      "error": 1
    },
    {
      "product": "C=CC(F)=S.[C-]#[O+]",
      "barrier": 52,
      "error": 1,
      "type": "loss of carbon monoxide"
    },
    {
      "product": "FC1=CC1.O=C=S",
      "barrier": 64,
      "error": 1,
      "type": "retro-[2+2] cycloaddition"
    }
  ]
}

---

{
  "reactant": "CNC=C1CC1.O=CC/C=C/Cl",
  "reactions_kcal_mol": [
    {
      "product": "CN[C@@H](C1=CC1)[C@@H](CCl)CC=O",
      "barrier": 43,
      "error": 1,
      "type": "addition"
    }
  ]
}

---

{
  "reactant": "C=C[C@@]1(F)[C@H](C)C1(C)C",
  "reactions_kcal_mol": [
    {
      "product": "C=C(C)C(C)/C(F)=C/C",
      "barrier": 52,
      "error": 1
    },
    {
      "product": "C/C=C(/F)C(C)=C(C)C",
      "barrier": 59,
      "error": 2
    }
  ]
}

---

{
  "reactant": "C1=CCCSC=1.NC1(N)CC1=O",
  "reactions_kcal_mol": [
    {
      "product": "NC1(N)C=C1OC1=CSCCC1",
      "barrier": 36,
      "error": 1,
      "type": "addition"
    }
  ]
}

---

{
  "reactant": "C[C@@H]1[C@H]2[C@H](C(=S)Br)C[C@]21C",
  "reactions_kcal_mol": [
    {
      "product": "Br.C[C@@H]1[C@H]2C(=C=S)C[C@@]12C",
      "barrier": 43,
      "error": 1,
      "type": "loss of hydrogen bromide"
    },
    {
      "product": "C[C@@H]1[C@H]2[C@H](Br)C(=S)C[C@]21C",
      "barrier": 50,
      "error": 1
    },
    {
      "product": "C=C1C[C@@H](C(=S)Br)C[C@H]1C",
      "barrier": 63,
      "error": 2
    }
  ]
}

---

{
  "reactant": "CC1=C(N=O)CC1",
  "reactions_kcal_mol": [
    {
      "product": "C=C(C)C(=C)N=O",
      "barrier": 37,
      "error": 1,
      "type": "ring opening"
    },
    {
      "product": "C=C1CC/C1=[NH+]\\[O-]",
      "barrier": 51,
      "error": 1,
      "type": "[1,4] hydrogen shift"
    },
    {
      "product": "C[C@@]12C[C@@H]1/C2=N\\O",
      "barrier": 65,
      "error": 2
    },
    {
      "product": "CC1=CC/C1=N\\O",
      "barrier": 68,
      "error": 1,
      "type": "[1,5] hydrogen shift"
    }
  ]
}